Loss of fluoromethane, calculated barrier and reaction energy (electronic energies, gas phase; products apart; closed-shell steps only; from a machine-learned potential, ±0.6 kcal/mol)

barrier, reaction energy in kcal/mol
CN[C@@H](C)[C@@H](F)OC | CF.CNC(C)C=O | 82.7 | +15.4
C/C(CF)=[NH+]/[B-](F)(F)F | C=C=[NH+][B-](F)(F)F.CF | 117.4 | +45.6
COC(F)C#CBr | CF.O=CC#CBr | 80.0 | +12.3
CC(C)(N)C(N)CF | CC(C)(N)C=N.CF | 106.7 | +20.3